Easiest reactions found, calculated (electronic energies, gas phase; products apart)

CP[C@@H]1C[C@@]1(C)O
  C[PH]1=CCC1(C)O   ΔE = +133 ± 2 kJ/mol   Ea = 217 ± 2 kJ/mol
  C=C(O)CCPC   ΔE = -37 ± 2 kJ/mol   Ea = 288 ± 9 kJ/mol
  CPC(C)C(C)=O   ΔE = -92 ± 2 kJ/mol   Ea = 291 ± 2 kJ/mol
  CPC1=C(C)C1.O   ΔE = +134 ± 2 kJ/mol   Ea = 324 ± 2 kJ/mol
  C=C1CC1PC.O   ΔE = +102 ± 2 kJ/mol   Ea = 330 ± 2 kJ/mol
  CPC1C=C1C.O   ΔE = +154 ± 2 kJ/mol   Ea = 345 ± 2 kJ/mol
OC1=CC=C=N1
  N#C/C=C\[C]O   ΔE = -54 ± 9 kJ/mol   Ea = 80 ± 9 kJ/mol
  [O-]C1=CC=C=[NH+]1   ΔE = -141 ± 9 kJ/mol   Ea = 127 ± 9 kJ/mol
  OC1=NC#CC1   ΔE = +107 ± 9 kJ/mol   Ea = 278 ± 9 kJ/mol
  O=C1C=CC=N1   ΔE = -268 ± 9 kJ/mol   Ea = 335 ± 9 kJ/mol
C=C/N=N\C
  C=N/N=C\C   ΔE = -66 ± 1 kJ/mol   Ea = 150 ± 2 kJ/mol